Calculated relative energies of isomers, eV (gas phase, electronic energies; best shapes found; ±0.02 eV)

isomer,energy
CSC1CCC(=O)O1,0.00
CSC(=O)CCC=O,0.36
CSC(=O)C/C=C\O,0.72
CSC1=CCC(O)O1,0.98
CSC1(O)CC=CO1,1.01
CS/C(O)=C/CC=O,1.15